Computed reactions and their energies (gas phase, electronic energies; products apart; ±0.6 kcal/mol)

C=CC(SC)S/C=C\N
→ CS/C=C/CC(N)C=S: ΔE = +0.4 kcal/mol  ([3,3] sigmatropic shift)
→ CS[C@H]1CC[C@@H](C=N)S1: ΔE = -19.6 kcal/mol
→ C/C=C/SC.NC=C=S: ΔE = +29.6 kcal/mol
→ C=CCSC.N=CC=S: ΔE = +22.8 kcal/mol
→ C=C=CSC.NCC=S: ΔE = +39.8 kcal/mol